Addition: 15 computed examples (gas phase, no zero-point energy; relative to separate molecules; closed-shell steps only; from a machine-learned potential)

barrier, reaction energy in eV
C=P.O=C(O)C1C=CCC1 | O/C(OCP)=C1/C=CCC1 | 1.61 ± 0.03 | +0.44 ± 0.03
O=CO.OCC1C=CCC1 | O=CO[C@H]1CCC[C@H]1CO | 1.54 ± 0.02 | -0.61 ± 0.02
F.N#Cc1ccc(C2C=CCC2)cc1 | N=C(F)c1ccc(C2C=CCC2)cc1 | 2.02 ± 0.04 | -0.20 ± 0.04
BC.C=C(C)C1C=CCC1 | BCC[C@H](C)[C@H]1C=CCC1 | 3.33 ± 0.03 | -0.82 ± 0.03
C#N.COC1C=CCC1 | CO[C@H]1CC=C[C@@H]1C=N | 1.58 ± 0.03 | -0.41 ± 0.03
BO.O=CC1C=CCC1 | BO[C@H]1CCC[C@@H]1C=O | 2.32 ± 0.03 | -0.57 ± 0.03
CCC1C=CCC1.F | CC[C@H]1CC[C@@H](F)C1 | 1.88 ± 0.02 | -0.61 ± 0.02
C1=CCCC1.c1ccoc1 | C1=C[C@H]([C@@H]2C=COC2)CC1 | 2.01 ± 0.02 | -0.28 ± 0.02
C=P.N#CC1C=CCC1 | N#C[C@H]1CC=C[C@@H]1CP | 0.94 ± 0.03 | -1.13 ± 0.03
CC(=O)O.ClC1C=CCC1 | CC(O)(O)[C@H]1C=CC[C@@H]1Cl | 2.01 ± 0.03 | 0.00 ± 0.03
C1=CCCC1.C=[O+][O-] | OOCC1C=CCC1 | 1.10 ± 0.01 | -2.29 ± 0.01
C#N.C1=CC(Cc2ccccc2)CC1 | N=CC1C=C(Cc2ccccc2)CC1 | 1.60 ± 0.04 | -0.51 ± 0.04
CNC.N#CC1C=CCC1 | CN(C)[C@H]1CCC[C@@H]1C#N | 2.09 ± 0.03 | -0.87 ± 0.03
CC(=O)CC1C=CCC1.[SiH4] | C[C@H](C[C@@H]1C=CCC1)O[SiH3] | 1.55 ± 0.03 | -1.61 ± 0.03
C=C(S)C(N)=O.NC1C=C1C=O | C=C(S)C(=O)N[C@H]1/C(=C\O)[C@H]1N | 0.86 ± 0.04 | -1.35 ± 0.04